O=C1C=CC(=O)N1 with 6 partners: lowest computed barriers found (gas phase, no zero-point energy; relative to separate molecules; ±3 kJ/mol)

| partner | products | barrier (kJ/mol) | reaction energy (kJ/mol) |
|---|---|---|---|
| formonitrile oxide | O=C1NC(=O)[C@H]2C=NO[C@@H]12 | 40 | -177 |
| formaldehyde oxide | O=C1C=CC(OCOO)=N1 | -45 | -125 |
| hydrogen sulfide | O=C1C=CC(O)(S)N1 | 137 | +12 |
| ozone | O=C1NC(=O)[C@H]2OOO[C@@H]12 | 21 | -209 |
| 2-methoxybutadiene | COC1=CCOC2(C=CC(=O)N2)C1 | 129 | -54 |
| nitrone | CN(O)COC1=NC(=O)C=C1 | 26 | +16 |